Calculated barriers (gas phase, no zero-point energy; closed-shell steps only; from a machine-learned potential)

Start: C=CC/C(C)=C/C(C)(C)F

| product | barrier (kcal/mol) |
|---|---|
| CC(C)(F)[C@@H]1C[C@H]2C[C@]21C | 64 ± 2 |
| C=CCC(C)(F)C=C(C)C | 65 ± 1 |
| C#C.C=C(C)CC(C)(C)F | 70 ± 1 |
| CC1=C(C(C)(C)F)CCC1 | 101 ± 1 |